[1,6] hydrogen shift, calculated (gas phase, electronic energies; ±0.6 kcal/mol)

(reaction energy, barrier; kcal/mol)
C=CC(=[NH2+])C=C=C(C)[O-]>>C=C=C(N)C=C=C(C)O  -1  30
FC1=C=NC=CC1>>FC1=CCC=N[C]1  +5  44
C=CC(=[NH2+])C=C=C(C)[O-]>>C=CC(=N)C=C=C(C)O  -16  3
NCN=C=C(F)C=O>>N/C=N\[C]/C(F)=C\O  +14  46